Calculated reaction path (gas phase, electronic energies; ±0.03 eV)

C#C[C@@]12CC(=C)[C@@H]1C[C@H](Br)O2 → BrC1CC=C2CC=C=C(C2)O1 ([3,3] sigmatropic shift)

Reactant (Å):
C -1.69 2.92 -0.95
C -1.24 1.82 -0.75
C -0.63 0.52 -0.50
C 0.55 0.12 -1.43
C 1.40 -0.08 -0.20
C 2.66 -0.46 0.01
C 0.29 0.34 0.74
C -0.41 -0.75 1.56
C -1.34 -1.41 0.55
Br -0.48 -3.01 -0.27
O -1.67 -0.46 -0.40
H -2.11 3.88 -1.14
H 0.35 -0.77 -2.03
H 0.88 0.93 -2.08
H 3.31 -0.72 -0.81
H 3.07 -0.52 1.01
H 0.49 1.24 1.32
H 0.28 -1.46 2.01
H -1.02 -0.29 2.34
H -2.25 -1.82 0.96

Transition state (Å), 2.36 eV above it:
C 0.15 2.35 -0.51
C -0.88 1.58 -0.73
C -0.65 0.15 -0.68
C 0.70 -0.27 -1.35
C 1.33 0.20 -0.06
C 1.57 1.64 -0.03
C 0.30 -0.17 0.86
C -0.24 -1.57 1.05
C -1.67 -1.49 0.57
Br -2.46 -3.23 0.29
O -1.65 -0.81 -0.67
H 0.27 3.39 -0.76
H 0.70 -1.35 -1.51
H 0.99 0.26 -2.25
H 2.29 1.98 -0.77
H 1.82 2.02 0.96
H 0.13 0.50 1.70
H 0.30 -2.30 0.46
H -0.20 -1.87 2.10
H -2.34 -0.98 1.27

Product (Å), at +0.73 eV:
C -0.09 2.34 -0.64
C -0.97 1.43 -1.06
C -0.75 0.12 -1.20
C 0.71 -0.21 -1.37
C 1.07 0.30 0.03
C 1.12 1.80 0.13
C 0.75 -0.46 1.09
C -0.04 -1.74 0.95
C -1.46 -1.33 0.53
Br -2.66 -2.85 0.70
O -1.57 -0.92 -0.83
H -0.10 3.39 -0.92
H 0.89 -1.27 -1.51
H 1.19 0.37 -2.15
H 2.01 2.21 -0.37
H 1.15 2.12 1.17
H 0.82 -0.03 2.08
H 0.36 -2.43 0.22
H -0.11 -2.26 1.91
H -1.86 -0.56 1.18

Changing bonds at start, saddle and product (Å; atoms numbered as listed): C3–C7 1.56, 1.84, 2.80; C1–C6 5.59, 1.66, 1.54